Calculated reaction path (gas phase, no zero-point energy; machine-learned potential, ±0.8 kcal/mol)

C[C@@H]1[C@@H](S)CN(C)[C@H]1C=O → CC1C(S)C[NH+](C)C1[C-]=O ([1,3] hydrogen shift)

Reactant (Å):
C -0.753 -1.294 -1.881
C -0.302 -0.136 -1.016
C 1.214 -0.022 -0.852
S 2.105 0.736 -2.233
C 1.398 0.816 0.418
N 0.101 0.763 1.105
C 0.199 0.595 2.540
C -0.731 -0.231 0.451
C -2.187 0.127 0.594
O -3.074 -0.675 0.755
H -1.838 -1.385 -1.890
H -0.342 -2.232 -1.505
H -0.418 -1.160 -2.909
H -0.676 0.811 -1.417
H 1.620 -1.022 -0.693
H 1.988 -0.291 -3.082
H 2.199 0.402 1.037
H 1.659 1.851 0.184
H 0.711 -0.337 2.819
H 0.744 1.432 2.974
H -0.799 0.581 2.977
H -0.581 -1.254 0.827
H -2.391 1.211 0.507

Transition state (Å), 55 kcal/mol above it:
C -0.661 -1.493 -1.837
C -0.338 -0.261 -1.020
C 1.151 0.024 -0.821
S 2.031 0.735 -2.242
C 1.153 1.030 0.326
N -0.031 0.658 1.140
C 0.220 0.333 2.543
C -0.859 -0.320 0.403
C -2.250 0.577 0.546
O -3.324 0.131 0.275
H -1.738 -1.653 -1.868
H -0.197 -2.378 -1.399
H -0.305 -1.385 -2.861
H -0.775 0.624 -1.503
H 1.663 -0.889 -0.512
H 2.030 -0.379 -2.982
H 2.055 0.996 0.932
H 1.013 2.047 -0.048
H 0.855 -0.548 2.624
H 0.693 1.180 3.032
H -0.740 0.137 3.018
H -0.850 -1.308 0.863
H -0.952 1.423 1.093

Product (Å), at 54 kcal/mol:
C -0.689 -1.476 -1.826
C -0.350 -0.248 -1.010
C 1.145 0.022 -0.829
S 2.019 0.749 -2.248
C 1.180 1.015 0.328
N -0.034 0.687 1.135
C 0.205 0.357 2.546
C -0.863 -0.309 0.409
C -2.339 0.527 0.522
O -3.332 -0.066 0.223
H -1.767 -1.627 -1.841
H -0.225 -2.365 -1.396
H -0.346 -1.368 -2.855
H -0.787 0.642 -1.485
H 1.653 -0.899 -0.543
H 2.028 -0.362 -2.992
H 2.068 0.936 0.947
H 1.082 2.041 -0.030
H 0.822 -0.536 2.606
H 0.699 1.191 3.037
H -0.760 0.176 3.012
H -0.806 -1.287 0.887
H -0.754 1.483 1.113

Bond lengths, start to saddle to product (Å; atoms in order): C9–H23 1.11, 1.64, 1.94; N6–H23 2.60, 1.20, 1.07


C=C=C(C)/N=N\CN=S → C=C1C(C)=[N+]=NCN1[S-] (ring closure (ring of 6))

Reactant (Å):
C 2.154 -0.448 0.759
C 0.849 -0.421 0.767
C -0.462 -0.416 0.727
C -1.376 0.200 1.734
N -1.127 -1.151 -0.311
N -0.897 -0.993 -1.511
C 0.046 0.053 -2.041
N 0.297 1.252 -1.251
S -0.868 2.319 -1.258
H 2.710 -1.251 1.224
H 2.701 0.357 0.282
H -2.090 -0.542 2.090
H -1.942 1.012 1.269
H -0.814 0.599 2.572
H -0.394 0.323 -3.000
H 0.992 -0.468 -2.198

Transition state (Å), 3 kcal/mol above it:
C 2.146 -0.199 0.766
C 0.850 -0.208 0.593
C -0.449 -0.529 0.719
C -1.405 0.198 1.577
N -1.003 -1.393 -0.245
N -0.765 -1.258 -1.452
C -0.011 -0.072 -1.959
N 0.388 0.995 -1.050
S -0.628 2.238 -0.919
H 2.608 -0.883 1.465
H 2.763 0.493 0.211
H -2.285 -0.409 1.773
H -1.731 1.094 1.010
H -0.954 0.534 2.508
H -0.644 0.324 -2.751
H 0.896 -0.503 -2.391

Product (Å), at -36 kcal/mol:
C 0.819 1.483 0.929
C 0.225 0.657 0.055
C -0.534 -0.537 0.438
C -0.566 -1.039 1.843
N -1.275 -1.101 -0.474
N -1.216 -0.733 -1.723
C 0.146 -0.367 -2.093
N 0.337 0.861 -1.341
S 0.370 2.349 -2.037
H 0.717 1.316 1.990
H 1.406 2.319 0.577
H -1.159 -1.948 1.879
H -1.014 -0.306 2.514
H 0.437 -1.255 2.205
H 0.220 -0.154 -3.151
H 0.863 -1.123 -1.758

Bond lengths, start to saddle to product (Å; atoms in order): C2–N8 2.68, 2.09, 1.42


CSC(CN)(CCl)SN=O → CSC(S)(CCl)CNN=O

Reactant (Å):
C -0.742 2.166 1.655
S -0.901 1.920 -0.125
C -0.296 0.218 -0.358
C 1.215 0.134 -0.120
N 1.692 -1.229 -0.303
C -0.679 -0.214 -1.771
Cl 0.060 0.838 -3.014
S -1.208 -0.849 0.813
N -1.094 -2.494 -0.027
O -1.572 -3.367 0.608
H -1.054 3.195 1.819
H 0.284 2.057 1.992
H -1.398 1.506 2.216
H 1.685 0.777 -0.862
H 1.438 0.547 0.864
H 2.646 -1.235 -0.633
H 1.662 -1.750 0.561
H -0.309 -1.216 -1.954
H -1.754 -0.161 -1.907

Transition state (Å), 33 kcal/mol above it:
C -0.382 2.119 1.793
S -0.789 2.070 0.044
C -0.564 0.287 -0.310
C 0.961 -0.009 -0.400
N 1.215 -1.326 0.189
C -1.269 0.032 -1.640
Cl -0.594 0.997 -3.006
S -1.343 -0.832 0.891
N 0.550 -2.491 -0.782
O 0.833 -3.542 -0.393
H -0.526 3.152 2.101
H 0.657 1.843 1.976
H -1.043 1.462 2.352
H 1.302 0.018 -1.434
H 1.527 0.718 0.179
H 2.180 -1.575 0.385
H 0.450 -1.376 0.986
H -1.174 -1.009 -1.925
H -2.315 0.303 -1.550

Product (Å), at -3 kcal/mol:
C -0.162 2.366 1.694
S -0.839 2.040 0.054
C -0.563 0.254 -0.141
C 0.939 -0.037 -0.256
N 1.259 -1.442 -0.275
C -1.334 -0.193 -1.381
Cl -0.792 0.628 -2.868
S -1.324 -0.595 1.287
N 1.439 -2.068 -1.431
O 1.685 -3.255 -1.316
H -0.311 3.432 1.847
H 0.903 2.156 1.747
H -0.692 1.819 2.469
H 1.305 0.399 -1.184
H 1.462 0.423 0.579
H 1.357 -2.004 0.564
H -1.079 -1.843 0.863
H -1.186 -1.258 -1.541
H -2.390 0.020 -1.256

Changing bonds at start, saddle and product (Å; atoms numbered as listed): N5–H17 1.01, 1.11, 2.63; S8–N9 1.85, 3.02, 4.15; N5–N9 3.07, 1.66, 1.33; S8–H17 3.02, 1.88, 1.34